Computed reactions, easiest found (gas phase, electronic energies; reactants and products apart; closed-shell steps only; ±0.7 kcal/mol)

reaction, barrier, reaction energy (kcal/mol)
CC1NOC1=N.NC(=O)CNO -> CC1NOC1=N.N=C(O)CNO | 29 | +12
CC1NOC1=N.NC(=O)CNO -> C[C@@H]1NO[C@@]1(N)O/C(N)=C/NO | 36 | +12
CC1NOC1=N.NC(=O)CNO -> CC(NO)C(=N)ONCC(N)=O | 44 | -27
CNO[C@@]1(O)C[C@@H]1C#N -> CNOC(=O)CC=C=N | 31 | -7
CNO[C@@]1(O)C[C@@H]1C#N -> CNOC(=O)C(C)C#N | 60 | -30
CNO[C@@]1(O)C[C@@H]1C#N -> C=N.N#CC1CC1(O)O | 62 | -17
CNO[C@@]1(O)C[C@@H]1C#N -> CNO.N#CC1CC1=O | 68 | +29
NC[C@@H]1C(F)=C2NNS[C@H]1O2 -> C=N.FC1=C2NNSC(C1)O2 | 105 | +23